Calculated reactions and barriers (gas phase, no zero-point energy; relative to separate molecules; ±0.8 kcal/mol)

CCS[C:3](F)=[S:4].CS/[CH:1]=N\[CH2:2]N>>CCS[C@@H:3](F)[S:4][C@@H:1](/N=[CH:2]/N)SC
broken C2-H5; formed C1-S4, H5-C3
activation energy 30.3 kcal/mol; ΔE -16.0 kcal/mol

CCS[C:3](F)=[S:4].CS/[CH:1]=N\[CH2:2]N>>CCS[C@H:3](F)[S:4][C@@H:1](/N=[CH:2]/N)SC
broken C2-H5; formed C1-S4, H5-C3
activation energy 30.7 kcal/mol; ΔE -15.0 kcal/mol